Calculated relative energies of isomers, kcal/mol (gas phase, electronic energies; best shapes found; machine-learned potential)

isomer,energy
O=C1CC(=O)N(Oc2ccccc2)C(=O)N1,0.0
O=C1CC(O)=NC(=O)N1Oc1ccccc1,12.8 ± 1.1
O=C=NC(=O)CC(=O)NOc1ccccc1,18.8 ± 1.1
O=C1CC(=O)N(Oc2ccccc2)C(O)=N1,19.2 ± 1.1

isomer,energy
COC1C=NCC1,0.0
C=C/C=N\COC,17.2 ± 0.5
CON1C=CCC1,35.0 ± 0.5

isomer,energy
O=N[C@@H](F)[C@H](O)CO,0.0
O=NOCC(O)CF,3.2 ± 0.6
O=NOC(CO)CF,4.0 ± 0.6

isomer,energy
C/C=C/N1C(=O)CC(=O)NC1=O,0.0
O=C1CC(=O)N(C2CC2)C(=O)N1,7.7 ± 0.8
O=c1cc(O)n(C2CC2)c(=O)[nH]1,17.4 ± 0.8
O=C1CC(O)=NC(=O)N1C1CC1,21.7 ± 0.8
C=CCOC1=NC(=O)CC(=O)N1,23.7 ± 0.8
O=C1CC(=O)N(C2CC2)C(O)=N1,26.3 ± 0.8
NC(=O)N(C(=O)C=C=O)C1CC1,37.6 ± 0.8
O=C=NC(=O)C/C(O)=N/C1CC1,42.7 ± 0.8

isomer,energy
[CH2-]C#N,0.0
C#C[NH-],28.7 ± 0.2
[C-]1=NC1,45.1 ± 0.4

isomer,energy
CC1=C(C=O)CCO1,0.0
C=C1OCCC1C=O,9.3 ± 0.3
C=C1OCC/C1=C/O,14.4 ± 0.3
C=C1OCC/C1=C\O,15.7 ± 0.3
C=COC(=C)/C=C\O,29.1 ± 0.3
C#COCC/C=C/O,61.2 ± 0.3